Ring closure (ring of 6), calculated (gas phase, no zero-point energy; closed-shell steps only; from a machine-learned potential, ±3 kJ/mol)

(barrier; kJ/mol)
CC=C=C=C(C)C#CO | CC1=C=C(O)C(C)C#C1 | 203
C=NC#CC(=O)OCCl | ClCOC1=C=C=NCO1 | 234
C=C/C(F)=C(C)\C=C/C | CC1=CC(C)CC=C1F | 129
O=C=C=NC#CC=C=O | O=C=C1N=C=C=CC1=O | 135